Easiest reactions found, calculated (gas phase, no zero-point energy; relative to separate molecules; closed-shell steps only; from a machine-learned potential)

Reactant: C=CC(=C)OC.O=CCCl
Product: C=C=C(CC(O)CCl)OC
Barrier: 31.7 ± 0.7 kcal/mol
Reaction energy: -1.5 ± 0.7 kcal/mol

Reactant: C=CC(=C)OC.O=CCCl
Product: C=C(OC)C(C)O/C=C/Cl
Barrier: 36.8 ± 0.7 kcal/mol
Reaction energy: -5.9 ± 0.7 kcal/mol

Reactant: C=CC(=C)OC.O=CCCl
Product: CO/C(C)=C/CC(=O)CCl
Barrier: 40.2 ± 0.7 kcal/mol
Reaction energy: -29.1 ± 0.7 kcal/mol

Reactant: C=CC(=C)OC.O=CCCl
Product: CO/C(C)=C/CC(Cl)C=O
Barrier: 41.9 ± 2.1 kcal/mol
Reaction energy: -24.8 ± 0.7 kcal/mol

Reactant: C=CC(=C)OC.O=CCCl
Product: C=C(CCC(=O)CCl)OC
Barrier: 50.7 ± 0.7 kcal/mol
Reaction energy: -29.4 ± 0.7 kcal/mol

Reactant: C=CC(=C)OC.O=CCCl
Product: C=C/C(=C\C(O)CCl)OC
Barrier: 51.9 ± 0.7 kcal/mol
Reaction energy: -17.3 ± 0.7 kcal/mol

Reactant: C=CC(=C)OC.O=CCCl
Product: C=C(OC)C(C)C(=O)CCl
Barrier: 52.3 ± 0.8 kcal/mol
Reaction energy: -28.2 ± 0.7 kcal/mol

Reactant: C=CC(=C)OC.O=CCCl
Product: C=C[C@@H](C[C@@H](Cl)C=O)OC
Barrier: 78.2 ± 0.7 kcal/mol
Reaction energy: -19.8 ± 0.7 kcal/mol

---

Reactant: CC[C@@]1(OC)[C@H](C)[C@H]1F
Product: C=CC(CC)(CF)OC
Barrier: 66.4 ± 0.6 kcal/mol
Reaction energy: -4.6 ± 0.6 kcal/mol